Loss of carbon dioxide, calculated (gas phase, no zero-point energy; products apart; closed-shell steps only; machine-learned potential)

barrier, reaction energy in kcal/mol
NC(=S)NC(=O)O → N=C(N)S.O=C=O: 24.1 ± 0.5, 15.1 ± 0.5
O=C(O)NC(=S)Nc1ccco1 → N=C(S)Nc1ccco1.O=C=O: 24.8 ± 0.8, 14.3 ± 0.8
O=C(O)SC(F)=S → FC(=S)S.O=C=O: 37.8 ± 0.5, -13.1 ± 0.5
O=C(O)NC(=S)NCCl → N=C(S)NCCl.O=C=O: 45.8 ± 0.6, 14.0 ± 0.6
CCN(N)SC(=O)O → CCN(N)S.O=C=O: 46.4 ± 0.6, -1.4 ± 0.6
NC(=S)NC(=O)O → NC(N)=S.O=C=O: 52.5 ± 0.5, 2.2 ± 0.5
Cc1ccc(NC(=S)NC(=O)O)cc1 → Cc1ccc(NC(N)=S)cc1.O=C=O: 55.0 ± 1.0, -0.1 ± 1.0
C=N/C(=C/C)OC(=O)F → CC=C=NCF.O=C=O: 57.1 ± 0.6, -2.3 ± 0.6
O=C(O)C1C=CC=CC=C1 → C1=CC=CCC=C1.O=C=O: 74.4 ± 0.4, -5.3 ± 0.4
NC(=S)NCC(=O)O → CNC(N)=S.O=C=O: 78.3 ± 0.6, -3.6 ± 0.6
O=C(O)CC1C=CC=CC=C1 → CC1C=CC=CC=C1.O=C=O: 78.5 ± 0.5, -5.5 ± 0.4
CNC(=S)NCC(=O)O → CNC(=S)NC.O=C=O: 81.0 ± 0.6, -3.6 ± 0.6